Loss of methanol: 6 computed examples (gas phase, no zero-point energy; closed-shell steps only; ±0.03 eV)

(barrier; eV)
- COC/C=C/C#[N+][B-](F)(F)F → C=C=CC#[N+][B-](F)(F)F.CO: 3.13
- COC1(N)NC=CO1 → CO.Nc1ncco1: 1.79
- COC(C)CCF → C/C=C/CF.CO: 2.95
- C/C=C/CCC(C)(C)CO → C=C(C)CC/C=C/C.CO: 4.86
- C#CCC(Cl)(CCC)OC → C#C/C=C(/Cl)CCC.CO: 2.99
- CNC(O)(C#CC=S)OC → C/N=C(/O)C#CC=S.CO: 2.30